Easiest reactions found, calculated (gas phase, no zero-point energy; relative to separate molecules; from a machine-learned potential, ±1 kcal/mol)

Reactions of C=C1CC(N)=N1.Cc1nc(F)sc1N

| product | barrier (kcal/mol) | reaction energy (kcal/mol) | kind |
|---|---|---|---|
| C=C1C[C@@](N)([C@]2(C)N=C(F)SC2=N)N1 | 20 | -13 | addition |
| C[C@@]1(C[C@@H]2CC(N)=N2)N=C(F)SC1=N | 38 | -21 | addition |
| C=C1CC(=N)N1[C@@]1(C)N=C(F)S[C@@H]1N | 40 | -12 | addition |